[1,2] shift of a group, calculated (electronic energies, gas phase; closed-shell steps only; ±0.02 eV)

reaction energy, barrier in eV
O=[N+]([O-])COC(F)(F)F | O=NOCOC(F)(F)F | -0.20 | 2.68
O=[N+]([O-])CC1CC1 | O=NOCC1CC1 | 0.11 | 2.71
O=C1OCNO1 | O=C1OC[NH+]1[O-] | 2.04 | 2.65
C[Si](C)(C)C[N+](=O)[O-] | C[Si](C)(C)CON=O | 0.31 | 2.92
O=[N+]([O-])CC1CCC1 | O=NOCC1CCC1 | 0.12 | 2.79
SOC1CSON1 | O=[SH]C1CSON1 | 0.27 | 2.58